Calculated barriers (gas phase, no zero-point energy; relative to separate molecules; closed-shell steps only)

# C=CC(=O)CC(C)C.CS

| product | barrier (kcal/mol) |
|---|---|
| C/C=C(/CC(C)C)OSC | 40.8 ± 2.1 |
| CSC(C)C(=O)CC(C)C | 42.6 ± 2.1 |
| CC(C)CC(=O)C(C)CS | 71.5 ± 2.1 |
| CC(C)CC(=O)CCCS | 76.8 ± 0.7 |

# CC(=O)/C=C/C(F)(F)F.N

| product | barrier (kcal/mol) |
|---|---|
| CC(N)(O)/C=C/C(F)(F)F | 32.4 ± 0.7 |
| CC(=O)C(N)CC(F)(F)F | 38.6 ± 0.7 |
| C[C@@]1(O)[C@@H](C(F)(F)F)[C@@H]1N | 39.2 ± 0.7 |
| C=CC(F)(F)F.CC(N)=O | 65.0 ± 0.7 |

# C#CC/C=C/C(C)=O.N

| product | barrier (kcal/mol) |
|---|---|
| C#CCCC(N)C(C)=O | 54.4 ± 0.6 |
| C=C(N)C/C=C/C(C)=O | 69.8 ± 0.6 |
| C.C#CC/C=C/C(N)=O | 72.1 ± 0.6 |
| CC(=O)/C=C/C/C=C\N | 84.7 ± 0.6 |

# CC(=O)/C=C/c1ccc(N)cc1

| product | barrier (kcal/mol) |
|---|---|
| CC(=O)/C=C/C1=CCC(=N)C=C1 | 82.1 ± 0.8 |

# C/C(S)=C/C#N.C1=CCSC=C1

| product | barrier (kcal/mol) |
|---|---|
| C/C(=C/C#N)SC1C=CCCS1 | 28.2 ± 2.2 |
| C[C@@]1(S)[C@H]2C=C[C@H](CS2)[C@@H]1C#N | 28.6 ± 0.8 |
| C[C@@]1(S)[C@@H]2C=C[C@@H](SC2)[C@@H]1C#N | 30.5 ± 0.8 |
| C[C@@]1(S)[C@@H]2C=C[C@@H](CS2)[C@@H]1C#N | 31.0 ± 0.8 |
| C=C(S)[C@@H](C#N)[C@H]1C=CSCC1 | 37.4 ± 0.8 |
| C=C(S)[C@@H](C#N)[C@@H]1C=CCSC1 | 38.5 ± 0.8 |
| C/C(S)=C/C(=N)C1C=CSC=C1 | 39.5 ± 0.8 |

# NOCC#CC(F)S

| product | barrier (kcal/mol) |
|---|---|
| C=C=CC(F)S.N=O | 45.8 ± 0.6 |
| F.NOCC#CC=S | 46.7 ± 0.6 |
| NOCC(S)=C=CF | 58.4 ± 0.6 |
| NOCC(F)=C=CS | 59.5 ± 0.6 |
| F.NOC=C=C=CS | 66.8 ± 0.6 |
| NOC=C=C=CF.S | 67.3 ± 0.6 |

# NC1=CNC1(O)Cl

| product | barrier (kcal/mol) |
|---|---|
| Cl.NC1=CNC1=O | 26.2 ± 0.5 |
| N=C/C(N)=C(/O)Cl | 27.7 ± 0.5 |
| N=C/C(N)=C(\O)Cl | 31.8 ± 0.5 |
| N/C=C(/N)C(=O)Cl | 32.8 ± 0.5 |
| N/C=C/NC(=O)Cl | 47.3 ± 0.5 |
| N=CC(N)C(=O)Cl | 52.4 ± 0.5 |

# CC(=O)/C=C/N(C)C

| product | barrier (kcal/mol) |
|---|---|
| CC1=CC(N(C)C)O1 | 33.5 ± 0.6 |
| CC(O)=C=CN(C)C | 64.2 ± 0.6 |
| C=C(O)/C=C/N(C)C | 64.4 ± 0.6 |
| C/C(O)=C/C1CN1C | 68.9 ± 0.6 |
| C=C([O-])CC=[N+](C)C | 76.1 ± 0.6 |
| C=C1CC(N(C)C)O1 | 78.9 ± 0.6 |

# C#CCCC(=O)C=C.CNC

| product | barrier (kcal/mol) |
|---|---|
| C#CCCC(O)(C=C)N(C)C | 29.5 ± 0.8 |
| C#CCCC(=O)C(C)N(C)C | 52.6 ± 0.8 |

# N#CC(O)CO

| product | barrier (kcal/mol) |
|---|---|
| C=O.N=C=CO | 57.6 ± 0.4 |
| O=CCO.[C-]#[NH+] | 66.5 ± 0.4 |
| C=C(O)C#N.O | 70.5 ± 0.4 |
| N#CC1CO1.O | 78.1 ± 0.4 |
| N=C1OCC1O | 79.5 ± 0.4 |
| CO.N#CC=O | 100.1 ± 0.5 |

# CC(=O)/C=C/c1ccco1.c1ccncc1

| product | barrier (kcal/mol) |
|---|---|
| CC(=O)[C@@H]1C=C2OC=C[C@@H]2[C@H]2C=CC=CN21 | 44.7 ± 1.2 |

# Cc1ccc(C(C)(O)C#N)cc1

| product | barrier (kcal/mol) |
|---|---|
| C[C@@](O)(C#N)C1=C[C@@H]2C[C@@H]2C=C1 | 87.2 ± 2.2 |
| C[C@H]1C=C[C@@]2(C=C1)C[C@@]2(O)C#N | 93.9 ± 0.8 |